Loss of water, calculated (electronic energies, gas phase; products apart, ions in contact; closed-shell steps only)

barrier, reaction energy in kcal/mol
C=CC(O)(S)N(C)CC | C=CC(=S)N(C)CC.O | 40.5 ± 0.6 | -6.7 ± 0.6
C=C(O)C(C)(S)CCO | C#CC(C)(S)CCO.O | 81.2 ± 0.6 | 31.5 ± 0.6
CC[C@@H](Br)[C@@H](ON)[C@H](C)O | C=C[C@H](ON)[C@H](Br)CC.O | 69.9 ± 0.7 | 15.4 ± 0.7
C/C=C/C(F)C(C)(C)O | C/C=C/C(F)=C(C)C.O | 75.6 ± 0.6 | 11.3 ± 0.6
N=CC(N)CO | C=C(N)C=N.O | 67.9 ± 0.4 | 7.3 ± 0.4
CNOC(C)NO | CNOC(C)=N.O | 67.2 ± 0.5 | -34.6 ± 0.5
C[C@@H]1CP(C)[C@H](O)N1 | CC1CP(C)C=N1.O | 46.7 ± 0.6 | 6.8 ± 0.6
N=NC(N)(O)CC[SiH3] | O.[N-]=NC(=[NH2+])CC[SiH3] | 47.5 ± 0.6 | 20.6 ± 0.6
CNOCC(C)(O)S | CNOCC(C)=S.O | 38.3 ± 0.6 | 12.3 ± 0.6
OC/C=C(\O)CCl | C=C/C(O)=C\Cl.O | 80.7 ± 0.5 | 13.6 ± 0.5
C=COC/C(O)=C(/F)Cl | C=COC=C=C(F)Cl.O | 90.4 ± 0.6 | 28.0 ± 0.6
C=C1NN(O)OC1C | C=C1N=NOC1C.O | 27.6 ± 0.6 | -35.1 ± 0.6
C=C1CCOCC1(C)O | C=C1CCOC=C1C.O | 71.6 ± 0.4 | 5.2 ± 0.4
CC1=[O+]C(O)(Br)CO1 | Cc1occ(Br)[o+]1.O | 76.1 ± 0.6 | 11.7 ± 0.6
CC#CC(O)(NO)SC | CC#C/C(=N\O)SC.O | 53.9 ± 0.6 | -2.8 ± 0.6
OC/C=C(\O)CCl | C=CC(=O)CCl.O | 31.3 ± 0.5 | 5.2 ± 0.5
CN[C@@](O)(Br)[C@](F)(NC)OC | C/N=C(\Br)C(F)(NC)OC.O | 64.4 ± 0.8 | 11.0 ± 0.8
CCC(C#N)CO | C=C(C#N)CC.O | 66.7 ± 0.5 | 10.9 ± 0.5